Calculated reactions, lowest barriers found (gas phase, electronic energies; reactants and products apart; closed-shell steps only)

Start: C=CO[C@]1(C)C[C@]1(C)S

| product | barrier (kJ/mol) | reaction energy (kJ/mol) | kind |
|---|---|---|---|
| C=COC(C)(C)C(C)=S | 247 ± 3 | -53 ± 3 |  |

---

Start: CC#CNO.CC(F)=C=S

| product | barrier (kJ/mol) | reaction energy (kJ/mol) | kind |
|---|---|---|---|
| CC(=C=NO)S/C=C(\C)F | 44 ± 3 | -210 ± 3 | addition |
| CC(=C=NO)C(C)(F)C=S | 122 ± 3 | -209 ± 3 | addition |

---

Start: P/C=C/CC=S

| product | barrier (kJ/mol) | reaction energy (kJ/mol) | kind |
|---|---|---|---|
| P=C[C@H]1C[C@@H]1S | 154 ± 2 | +16 ± 2 |  |
| P[C@H]1S[C@H]2C[C@@H]12 | 206 ± 9 | +34 ± 2 |  |
| S=CCC1CP1 | 209 ± 9 | -19 ± 2 |  |
| PC1CC=CS1 | 221 ± 2 | -80 ± 2 |  |
| P/C=C/C=C/S | 228 ± 2 | -20 ± 2 | [1,3] hydrogen shift |
| C#CP.C=CS | 241 ± 2 | +147 ± 2 |  |
| P=CCCC=S | 251 ± 2 | -4 ± 2 | [1,3] hydrogen shift |

---

Start: NO[C@]1(O)C(Cl)=CC[C@@H]1O

| product | barrier (kJ/mol) | reaction energy (kJ/mol) | kind |
|---|---|---|---|
| NO.O=C1C(Cl)=CCC1O | 196 ± 3 | +41 ± 3 |  |
| N=O.OC1=C(Cl)CCC1O | 199 ± 3 | +121 ± 3 |  |

---

Start: NNSC(=O)S.OC1COP1

| product | barrier (kJ/mol) | reaction energy (kJ/mol) | kind |
|---|---|---|---|
| NNSPC(O)CO.O=C=S | 99 ± 3 | -122 ± 3 |  |
| NNS[C@](O)(S)O[C@@H]1COP1 | 177 ± 3 | +29 ± 3 | addition |

---

Start: C#CC(Cl)C(=C)O

| product | barrier (kJ/mol) | reaction energy (kJ/mol) | kind |
|---|---|---|---|
| C=C=CCl.C=C=O | 211 ± 2 | +60 ± 2 | loss of ketene |
| C#CC(Cl)C(C)=O | 256 ± 2 | -46 ± 2 | [1,3] hydrogen shift |
| OC1=C(Cl)C=CC1 | 292 ± 2 | -158 ± 2 |  |
| C=C1OC(=C)C1Cl | 304 ± 2 | -31 ± 2 |  |

---

Start: O[C@H]1N[C@@H](F)[C@H]1Br

| product | barrier (kJ/mol) | reaction energy (kJ/mol) | kind |
|---|---|---|---|
| N[C@@H](F)[C@@H](Br)C=O | 194 ± 2 | -57 ± 2 |  |
| F[C@@H]1N=C[C@@H]1Br.O | 256 ± 2 | +89 ± 2 | loss of water |
| O=CNC(F)CBr | 268 ± 2 | -106 ± 2 |  |
| O[C@H]1N[C@H]1[C@@H](F)Br | 292 ± 9 | +50 ± 2 |  |

---

Start: C#CC(S)(C=C)CBCC

| product | barrier (kJ/mol) | reaction energy (kJ/mol) | kind |
|---|---|---|---|
| C#C[C@]1(CBCC)S[C@@H]1C | 224 ± 3 | -35 ± 3 |  |
| C=CC1(CBCC)SC1=C | 255 ± 3 | -59 ± 3 |  |

---

Start: C=CN1NC1C.N=C(Cl)CCCl

| product | barrier (kJ/mol) | reaction energy (kJ/mol) | kind |
|---|---|---|---|
| C[C@H]1N=CCN[C@](Cl)(CCCl)N1 | 189 ± 9 | -247 ± 4 |  |
| CC1NN1CC/N=C(/Cl)CCCl | 325 ± 4 | -70 ± 4 | addition |

---

Start: C#C[C@]1(C)C[C@H](C)CCN1

| product | barrier (kJ/mol) | reaction energy (kJ/mol) | kind |
|---|---|---|---|
| C#C.CC1=NCCC(C)C1 | 269 ± 3 | +68 ± 3 | loss of acetylene |
| C#CC(C)(CC(C)C)N=C | 463 ± 3 | +71 ± 3 |  |

---

Start: N=C(O)B1BC1

| product | barrier (kJ/mol) | reaction energy (kJ/mol) | kind |
|---|---|---|---|
| N=C1BCB1O | 88 ± 2 | -199 ± 2 |  |
| C=[B-]1BNC1=[OH+] | 90 ± 2 | -82 ± 2 | [1,4] shift of a group |
| NC(=O)B1BC1 | 127 ± 2 | -63 ± 2 | [1,3] hydrogen shift |
| BCB1N=C1O | 174 ± 2 | -121 ± 2 |  |

---

Start: CC(C)=C(C)C(C)(C)F

| product | barrier (kJ/mol) | reaction energy (kJ/mol) | kind |
|---|---|---|---|
| C=C(C)C(C)=C(C)C.F | 237 ± 3 | +55 ± 3 | loss of hydrogen fluoride |
| C.C=C(C)/C(C)=C(\C)F | 344 ± 3 | +73 ± 3 | loss of methane |